Calculated reaction energies (gas phase, no zero-point energy; relative to separate molecules; from a machine-learned potential, ±0.8 kcal/mol)

product, reaction energy (kcal/mol)

Start: C/N=C(\N)Cl.NN/C(F)=C/S
CN(C(=N)Cl)C(F)(CS)NN	-20.8
C=N[C@](N)(Cl)[C@@H](S)[C@H](F)NN	-14.2